Easiest reactions found, calculated (electronic energies, gas phase; products apart; closed-shell steps only; machine-learned potential)

CNCC(C)/C(C)=C/O

| product | barrier (kcal/mol) | reaction energy (kcal/mol) | kind |
|---|---|---|---|
| CNC[C@@H]1C[C@]1(C)CO | 82.2 ± 2.1 | 8.9 ± 0.6 |  |
| C/C=C(/C)C(C)O.C=N | 93.3 ± 2.1 | 16.9 ± 0.6 |  |